Calculated reaction energies (electronic energies, gas phase; products apart, ions in contact; closed-shell steps only; machine-learned potential)

{
  "reactant": "C/C(N)=C(\\C)C(Cl)SNO",
  "reactions_kj_mol": [
    {
      "product": "CC(=[NH2+])/C(C)=C/SNO.[Cl-]",
      "reaction_energy": 4,
      "error": 3,
      "type": "dissociation"
    },
    {
      "product": "CC(=N)C(C)C=S.Cl.N=O",
      "reaction_energy": 169,
      "error": 3
    },
    {
      "product": "C/C(=C\\Cl)C(C)(N)O.N=S",
      "reaction_energy": 24,
      "error": 9
    }
  ]
}

{
  "reactant": "O[C@@H]1C[C@@H]2ON12",
  "reactions_kj_mol": [
    {
      "product": "O/C=N/C1CO1",
      "reaction_energy": -170,
      "error": 2
    },
    {
      "product": "CC1ON1C=O",
      "reaction_energy": -54,
      "error": 2
    }
  ]
}

{
  "reactant": "CNN(S)C(C)(F)Cl",
  "reactions_kj_mol": [
    {
      "product": "C=C(F)N(S)NC.Cl",
      "reaction_energy": 102,
      "error": 2,
      "type": "loss of hydrogen chloride"
    },
    {
      "product": "C[NH2+]N([S-])C(C)(F)Cl",
      "reaction_energy": 79,
      "error": 2,
      "type": "[1,3] hydrogen shift"
    }
  ]
}

{
  "reactant": "NCC1CCNC1",
  "reactions_kj_mol": [
    {
      "product": "C=C1CCNC1.N",
      "reaction_energy": 56,
      "error": 2,
      "type": "loss of ammonia"
    },
    {
      "product": "NC[C-]1CC[NH2+]C1",
      "reaction_energy": 282,
      "error": 2,
      "type": "hydrogen shift"
    },
    {
      "product": "NCC1[CH-]C[NH2+]C1",
      "reaction_energy": 274,
      "error": 2,
      "type": "hydrogen shift"
    },
    {
      "product": "C=NCCCCN",
      "reaction_energy": 50,
      "error": 2
    },
    {
      "product": "NC1CCCNC1",
      "reaction_energy": -27,
      "error": 2
    }
  ]
}

{
  "reactant": "CNC/C(=C/O)C(C)=O",
  "reactions_kj_mol": [
    {
      "product": "CNC/C(C=O)=C(\\C)O",
      "reaction_energy": -4,
      "error": 3,
      "type": "[1,5] hydrogen shift"
    },
    {
      "product": "CNC/C(C=O)=C(/C)O",
      "reaction_energy": -3,
      "error": 3
    }
  ]
}

{
  "reactant": "C=C(N)/C(C)=N/[SiH2]C",
  "reactions_kj_mol": [
    {
      "product": "C=C1NC1(C)N[SiH2]C",
      "reaction_energy": 122,
      "error": 2
    }
  ]
}

{
  "reactant": "FC1=NSCO1",
  "reactions_kj_mol": [
    {
      "product": "FC1N=[S+][CH-]O1",
      "reaction_energy": 77,
      "error": 2,
      "type": "hydrogen shift"
    },
    {
      "product": "FC1(N=S)CO1",
      "reaction_energy": 188,
      "error": 9,
      "type": "[1,3] shift of a group"
    },
    {
      "product": "N#CF.O=CS",
      "reaction_energy": 86,
      "error": 2
    },
    {
      "product": "F/N=C1\\OCS1",
      "reaction_energy": 217,
      "error": 2
    }
  ]
}

{
  "reactant": "CC(C)(C)N=C=CC=[SH+]",
  "reactions_kj_mol": [
    {
      "product": "CC(C)CN=C=CC=[SH+]",
      "reaction_energy": 23,
      "error": 3
    },
    {
      "product": "CC(C)(C)[N+]#CCC=S",
      "reaction_energy": 45,
      "error": 3,
      "type": "[1,3] hydrogen shift"
    },
    {
      "product": "CC(C)(C)NC#CC=[SH+]",
      "reaction_energy": 95,
      "error": 3
    },
    {
      "product": "C.CC(C)=NC#CC=[SH+]",
      "reaction_energy": 182,
      "error": 3,
      "type": "loss of methane"
    }
  ]
}